Loss of ethylene, calculated barrier and reaction energy (gas phase, electronic energies; products apart; closed-shell steps only)

(barrier, reaction energy; kcal/mol)
CCOC1=C(C)CNCP1 | C=C.CC1CNCPC1=O | 48 ± 1 | 9 ± 1
CCC(Cl)C=N | C=C.N/C=C/Cl | 65 ± 1 | 31 ± 1
C=CP(C)N | C=C.CP=N | 79 ± 1 | 32 ± 1
CCN/C=N/OCC | C=C.CCONC=N | 58 ± 1 | 29 ± 1
CCC/N=C\N=O | C=C.C=NCN=O | 56 ± 2 | 30 ± 2
C=CC(C)(CC)CC | C/C=C(\C)CC.C=C | 60 ± 1 | 23 ± 1
CCSC1=CN1 | C=C.S=C1CN1 | 38 ± 1 | -11 ± 1
C=C1N(CC)C1(C)N=C=S | C=C.CC1=NC1(C)N=C=S | 51 ± 1 | 14 ± 1
CCOC1(F)CCO1 | C=C.OC1(F)CCO1 | 69 ± 1 | 18 ± 1
CCC/C(S)=C/OC | C=C.C=C(S)COC | 61 ± 1 | 29 ± 1